Computed reactions and their energies (gas phase, no zero-point energy; reactants and products apart; closed-shell steps only; machine-learned potential, ±0.6 kcal/mol)

Reactions of O/C=N/C=C/S.[C-]#[N+]C(=O)SN

| product | reaction energy (kcal/mol) | kind |
|---|---|---|
| NSC(=O)N[C]C(C=S)/N=C/O | 7.5 | addition |
| NSC(=O)/N=C\S/C=C/N=C/O | -30.4 | addition |
| NS/C(O)=N/[C]S/C=C/N=C/O | 12.8 | addition |


Reactions of C=CCN(CO)C(=C)C

| product | reaction energy (kcal/mol) | kind |
|---|---|---|
| C=CCN=C(C)C.C=O | 15.3 | loss of formaldehyde |
| C=CCNC(=C)C.C=O | 17.3 | loss of formaldehyde |
| C=CCC/C(C)=N\CO | -6.3 | [3,3] sigmatropic shift |


Reactions of SC1=CCC(Cl)C1

| product | reaction energy (kcal/mol) | kind |
|---|---|---|
| Cl[C@H]1C[C@H]2S[C@H]2C1 | 1.6 |  |
| Cl.SC1=CC=CC1 | 15.2 | loss of hydrogen chloride |
| Cl.SC1=CCC=C1 | 15.5 | loss of hydrogen chloride |
| S=C1CCC(Cl)C1 | -3.0 | [1,3] hydrogen shift |
| SC1=CCCC1Cl | -0.8 |  |
| CC(Cl)CC=C=S | 16.8 |  |
| S=C1C=CC(Cl)C1.[H][H] | 28.0 | loss of hydrogen |


Reactions of C/C=C/C(F)(CC)CC

| product | reaction energy (kcal/mol) | kind |
|---|---|---|
| C/C=C(\C=C\C)CC.F | 12.7 | loss of hydrogen fluoride |
| C=C.CC/C=C(\F)CC | 27.8 | loss of ethylene |
| CC=C=C(CC)CC.F | 25.8 | loss of hydrogen fluoride |
| CCC1(CC)[C@H](C)[C@H]1F | 12.7 |  |


Reactions of C/C=N/N=C\Cl

| product | reaction energy (kcal/mol) | kind |
|---|---|---|
| Cl.[C-]#[N+]/N=C/C | 27.6 | loss of hydrogen chloride |
| C=CN/N=C\Cl | 4.5 | [1,3] hydrogen shift |
| C/C=N/N[C]Cl | 33.9 | [1,2] hydrogen shift |


Reactions of CN[C@H](O)[C@@H](OC)C(N)N

| product | reaction energy (kcal/mol) | kind |
|---|---|---|
| CN.COC(C=O)C(N)N | 17.1 | loss of methylamine |
| C/N=C/C(OC)C(N)N.O | 11.4 | loss of water |
| CN[C@H](O)[C@H](C=N)OC.N | 14.3 | loss of ammonia |


Reactions of CC[C@H]1C[C@]1(C)PO

| product | reaction energy (kcal/mol) | kind |
|---|---|---|
| C=C1CC1CC.OP | 42.7 |  |
| CC/C(C)=C(\C)PO | -6.1 |  |
| CCC1=C(C)C1.OP | 51.7 |  |


Reactions of C=CCCON.Oc1cnoc1

| product | reaction energy (kcal/mol) | kind |
|---|---|---|
| C[C@H](CCON)[C@@H]1ON=CC1=O | -25.0 | addition |
| NOCCCCC1ON=CC1=O | -24.4 | addition |
| C=C(CCON)C1ONC=C1O | 4.1 | addition |
| CC(CCON)c1nocc1O | -28.9 | addition |